Easiest calculated reactions found for CP(C)CN, by partner (electronic energies, gas phase; reactants and products apart; closed-shell steps only; from a machine-learned potential, ±0.6 kcal/mol)

- dimethylborane → CB(C)CP(C)CN.[H][H] (barrier 30.0 kcal/mol, reaction energy +1.2 kcal/mol)
- hydrogen chloride → C=N.CPC.Cl (barrier 42.8 kcal/mol, reaction energy +25.2 kcal/mol)
- vinyl alcohol → C=[PH](C)CN.CC=O (barrier 45.4 kcal/mol, reaction energy +25.5 kcal/mol)
- 2-methoxybutadiene → C=C(CCNCP(C)C)OC (barrier 47.0 kcal/mol, reaction energy -16.3 kcal/mol)
- dimethylamine → CN.CN(C)P(C)C (barrier 62.0 kcal/mol, reaction energy -5.4 kcal/mol)
- methanethiol → CPC.CSCN (barrier 69.2 kcal/mol, reaction energy +2.7 kcal/mol)
- ammonia → C.CP(N)CN (barrier 69.6 kcal/mol, reaction energy -5.8 kcal/mol)
- trimethylphosphine → C.CP(C)CNP(C)C (barrier 83.6 kcal/mol, reaction energy -7.3 kcal/mol)